Loss of fluoromethane: 5 computed examples (electronic energies, gas phase; products apart; closed-shell steps only)

(barrier, reaction energy; kcal/mol)
CP(CF)/C(Cl)=C\N | C/P=C(\Cl)C=N.CF | 65.1 ± 0.6 | 23.2 ± 0.6
CP(CF)/C(Cl)=C\N | C=P/C(Cl)=C\N.CF | 73.1 ± 2.1 | 26.7 ± 0.6
COC(F)(CO)OCCO | CF.O=C(CO)OCCO | 75.4 ± 0.7 | -0.3 ± 0.7
C=C=NCC(F)OC | C=C=NCC=O.CF | 81.1 ± 0.6 | 16.4 ± 0.6
C/N=C\CC(C)(F)NF | C/N=C\CC(=N)F.CF | 84.8 ± 0.6 | -21.3 ± 0.6